Calculated reactions and barriers (gas phase, no zero-point energy; reactants and products apart; ±0.8 kcal/mol)

C1[C@@H]2C[C@H]1[PH:2]O2.C=C(O)C[N:1]=O → C=C(O)C[NH+:1]([O-])[P:2]1OC2CC1C2 (addition): broken P2–H3; formed N1–P2, N1–H3; activation energy 14.5 kcal/mol, ΔE -29.3 kcal/mol

CC=[C:1]=C([SiH3])[O:2][CH:3](C)[NH:4]CC → C/C=[CH:1]\C([SiH3])=[O:2].CC/[N:4]=[CH:3]\C (fragmentation): broken O2–C3, N4–H5; formed C1–H5; activation energy 34.2 kcal/mol, ΔE 2.8 kcal/mol

CC=C=C([SiH3])[O:1][CH:2](NCC)[CH3:3] → CC=C=C([SiH3])[OH:1].CCN[CH:2]=[CH2:3] (fragmentation): broken O1–C2, C3–H4; formed O1–H4; activation energy 48.8 kcal/mol, ΔE 21.2 kcal/mol

CC=C=C([SiH3])O[CH:1]([CH3:2])[NH:3]CC → CC=C=C([SiH3])O[CH:1]=[CH2:2].CC[NH2:3] (fragmentation): broken C1–N3, C2–H4; formed N3–H4; activation energy 72.3 kcal/mol, ΔE 27.2 kcal/mol

CC[NH:3]C(C)OC([SiH3])=[C:2]=[CH:1]C → CC[N:3]1C(C)OC([SiH3])=[C:2]1[CH2:1]C (rearrangement): broken N3–H4; formed C1–H4, C2–N3; activation energy 82.2 kcal/mol, ΔE -26.2 kcal/mol